Easiest reactions found, calculated (gas phase, no zero-point energy; products apart; closed-shell steps only; from a machine-learned potential)

# C=CC(N)O
→ C=CC=O.N: barrier 173 ± 2 kJ/mol   energy change +30 ± 1 kJ/mol
→ C=CC=N.O: barrier 224 ± 1 kJ/mol   energy change +38 ± 1 kJ/mol
→ N[C@H]1C[C@@H]1O: barrier 266 ± 2 kJ/mol   energy change +50 ± 2 kJ/mol
→ C=C=CN.O: barrier 282 ± 1 kJ/mol   energy change +115 ± 1 kJ/mol
→ C[C@H]1O[C@H]1N: barrier 290 ± 1 kJ/mol   energy change +34 ± 2 kJ/mol
→ C=CC(N)=O.[H][H]: barrier 336 ± 2 kJ/mol   energy change +27 ± 1 kJ/mol
→ C[C@H]1N[C@@H]1O: barrier 340 ± 2 kJ/mol   energy change +44 ± 1 kJ/mol
→ C=C.N=CO: barrier 409 ± 2 kJ/mol   energy change +48 ± 2 kJ/mol
# CO/C=C/C(O)C1CCC1
→ C=C.C=CC(O)/C=C/OC: barrier 292 ± 9 kJ/mol   energy change +96 ± 2 kJ/mol
→ C#CC(O)C1CCC1.CO: barrier 335 ± 2 kJ/mol   energy change +139 ± 2 kJ/mol
→ COC[C@H]1[C@@H](O)C12CCC2: barrier 345 ± 9 kJ/mol   energy change +50 ± 2 kJ/mol
→ C1CCC1.CO/C=C/C=O: barrier 374 ± 2 kJ/mol   energy change +40 ± 2 kJ/mol
# C#C/C=C\C(O)c1ccc(OC)cc1
→ COc1ccc2c(c1)C=C=CCC2O: barrier 294 ± 2 kJ/mol   energy change -23 ± 2 kJ/mol
# OCC/C=C\C(O)CF
→ C=CCC(O)CF.C=O: barrier 196 ± 3 kJ/mol   energy change +81 ± 3 kJ/mol
→ C=C(O)/C=C\CCO.F: barrier 266 ± 3 kJ/mol   energy change +25 ± 3 kJ/mol
→ O[C@H](CF)C[C@@H]1CCO1: barrier 299 ± 3 kJ/mol   energy change +27 ± 3 kJ/mol
→ O[C@H](CF)C[C@H]1CCO1: barrier 312 ± 3 kJ/mol   energy change +27 ± 3 kJ/mol
→ C=C/C=C\C(O)CF.O: barrier 313 ± 3 kJ/mol   energy change +45 ± 3 kJ/mol
→ O.OCCC=C=CCF: barrier 337 ± 3 kJ/mol   energy change +104 ± 3 kJ/mol
→ C/C=C\C(O)CF.C=O: barrier 377 ± 3 kJ/mol   energy change +86 ± 3 kJ/mol